[3,3] sigmatropic shift, calculated (electronic energies, gas phase; closed-shell steps only; from a machine-learned potential)

(barrier, reaction energy; kcal/mol)
C=CSSC(C)=C=C(C)C → CC(=S)C(CC=S)=C(C)C: 26.5 ± 0.7, -8.0 ± 0.7
FC1=NCNN=C(Br)O1 → C=N[C@]1(F)O[C@]1(Br)N=N: 49.1 ± 0.7, 32.2 ± 0.6
CC1(N=O)CC=C(Cl)O1 → CC1=NOC(C(=O)Cl)C1: 35.0 ± 2.1, -33.1 ± 0.6
C=C=CSC#CO → C#CCC(O)=C=S: 20.4 ± 0.5, -16.3 ± 0.5
O=C=C1CC=NC(=O)O1 → O=C=NC1CC(=O)C1=O: 23.8 ± 0.6, -12.2 ± 0.6
C=CN(OC=O)C(C)C → CC(C)/N=C/COC=O: 41.1 ± 2.1, -37.4 ± 0.6
C#CNC(O)C(=O)CBr → N=C=CO/C(=C/O)CBr: 47.0 ± 0.6, 11.6 ± 0.6
C#CC(Br)(CC)NC=O → CCC(Br)=C=COC=N: 46.0 ± 0.6, 14.4 ± 0.6
C=CSC(C)C(=C)O → C/C=C(/O)CCC=S: 28.1 ± 0.6, 0.1 ± 0.6
C#CCN(C#CC)N=C=CC → C#CCN=C=C(C)C(C)C#N: 9.6 ± 0.8, -63.5 ± 0.8
C=C(C)OC=C=C=CC → C#C/C(=C/C)CC(C)=O: 28.0 ± 0.4, -28.8 ± 0.4
C=NCC(C)C(=C)[SiH3] → C=NCC/C([SiH3])=C/C: 29.1 ± 0.6, -0.5 ± 0.6